Ring closure (ring of 5): 7 computed examples (gas phase, no zero-point energy; from a machine-learned potential, ±0.7 kcal/mol)

reaction energy, barrier in kcal/mol
C=CNC#C/C=C(\C)C(C)Cl | C/C(=C\C1=[C-][NH+]=CC1)C(C)Cl | 14.5 | 41.6
C/C(C=S)=C/CNCl | CC1=CC[NH+](Cl)C1[S-] | 9.8 | 15.0
C=C=C1CCC1([SiH3])CN | C=C1[NH2+]CC2([SiH3])CC[C-]12 | 36.6 | 47.9
CC(C)=C(CO)/C(F)=N\O | CC1(C)[OH+][N-]C(F)=C1CO | 43.7 | 47.7
C=N/C=N\C(=C)C(C)=O | C=[N+]1C=N/C(=C(\C)[O-])C1 | 4.4 | 48.9
C/C=C/C(F)=C(/C)N | C[C-]1[NH2+]C(C)C=C1F | 42.4 | 51.7
C=C=C1C[SiH2]C(O)=C(OC)N1 | C=C1[C-]2C[SiH2]C1(O)C(OC)=[NH+]2 | 34.1 | 54.6